Loss of ethanol, calculated (gas phase, no zero-point energy; products apart; closed-shell steps only)

(barrier, reaction energy; kcal/mol)
CCNC(C)(C)O → CC(C)=N.CCO: 94.7 ± 0.5, +16.8 ± 0.5
O=C(CCO)CC(=O)B(O)O → CCO.O=C1CC(=O)B(O)O1: 80.7 ± 0.8, +10.6 ± 0.8
O=C(CCO)CC(=O)B(O)O → CCO.O=C=CC(=O)B(O)O: 89.4 ± 0.8, +19.7 ± 0.8
CCON1CC(C(=O)F)=C1C → CC1=C(C(=O)F)C=N1.CCO: 55.8 ± 2.1, +16.4 ± 0.8
CCO[C@H](O)C[C@H](C)CC → CCC(C)CC=O.CCO: 46.2 ± 0.4, +14.3 ± 0.4
CCO[C@H](O)[C@H](CC)CN → CCC(C=O)CN.CCO: 50.2 ± 0.7, +15.8 ± 0.7